Isomers, calculated energies in kcal/mol (gas phase, no zero-point energy; best shapes found)

CC(C)(CO)C(=S)CO < CC1(C)COSC1CO < CC(C)(CO)/C(S)=C\O < CC1(C)COC1(S)CO < CC(C)(CO)C1(S)CO1
0.0, 4.8 ± 0.6, 5.2 ± 0.6, 8.2 ± 0.7, 15.5 ± 0.6

O=C=C=C1CCPC(=O)N1O < O=C1C#CCCPC(=O)NO1 < O=C=C=C1CCP=C(O)N1O < O=C=C=C(CCP=C=O)NO < O=C1PCCC(C#CO)=[N+]1[O-] < O=CC#CCCPC(=O)N=O
0.0, 8.3 ± 0.8, 10.4 ± 0.8, 16.0 ± 0.8, 36.4 ± 0.8, 47.6 ± 2.1